Calculated relative energies of isomers, kcal/mol (electronic energies, gas phase; best shapes found; ±0.7 kcal/mol)

CC1(Br)CCCC1=O  0.0
C=CC(C)(Br)C(C)=O  19.2
C=CC(C)(Br)C(=C)O  30.0

CC/C=N/O[C@]1(C)S[C@H]1S  0.0
CC/C=N/OC(C)(S)C=S  1.5
CCC(N=O)S/C=C(\C)S  8.7

COC(=O)CC(=C=O)S(C)(=O)=O  0.0
CO/C(O)=C/C(=C=O)S(C)(=O)=O  18.9
C=S(=O)=C(CC(=O)OC)C(=O)O  29.6
COC12CC(=S(C)(=O)O1)C(=O)O2  49.1
C=S1(=O)OC(O)(OC)CC1=C=O  56.2

CS(=O)(=O)C(=O)/C(O)=C\O  0.0
CS(=O)(=O)C(=O)C(=O)CO  6.4
C=S(=O)(O)C(=O)C(=O)CO  48.9
C=S1(=O)OC(O)(CO)C1=O  60.0
C=S1(=O)OC1(O)C(=O)CO  65.0